Easiest reactions found, calculated (electronic energies, gas phase; products in contact; machine-learned potential)

reaction, barrier, reaction energy (kcal/mol)
OC(=[OH+])CS >> O=C(O)C[SH2+]  8.8 ± 0.4  8.2 ± 0.4
OC(=[OH+])CS >> O.[O+]#CCS  53.1 ± 0.3  18.7 ± 0.4
OC(=[OH+])CS >> O=C([OH2+])CS  54.3 ± 0.3  23.2 ± 0.4
OC(=[OH+])CS >> OC(O)=C[SH2+]  59.9 ± 0.4  21.0 ± 0.4
C=C(C)CC(O)=[OH+] >> C[C+]1CC(O)(O)C1  44.8 ± 0.3  40.2 ± 0.3
C=C(C)CC(O)=[OH+] >> C=C(C)CC#[O+].O  52.9 ± 0.3  16.0 ± 0.3
C=C(C)CC(O)=[OH+] >> C=C(C)/C=C(/O)[OH2+]  86.4 ± 0.3  41.3 ± 0.3
CCC(O)=[OH+] >> CCC#[O+].O  50.3 ± 0.2  11.6 ± 0.2
CCC(O)=[OH+] >> C=CC(O)=[OH+].[H][H]  80.8 ± 0.2  37.3 ± 0.2
CCC(O)=[OH+] >> OC1([OH2+])CC1  86.7 ± 0.2  47.9 ± 0.2
OC(=[OH+])CCCl >> O=C([OH2+])CCCl  38.7 ± 0.4  20.3 ± 0.4
OC(=[OH+])CCCl >> O.[O+]#CCCCl  57.1 ± 0.4  18.5 ± 0.4
OC(=[OH+])CCCl >> O[C@@]1([OH2+])C[C@@H]1Cl  98.7 ± 0.5  50.9 ± 0.4
OC(=[OH+])CC1CC1 >> OC1(O)C[CH+]CC1  40.9 ± 0.3  21.7 ± 0.3
OC(=[OH+])CC1CC1 >> O.[O+]#CCC1CC1  52.7 ± 0.3  15.9 ± 0.3
CSCC(O)=[OH+] >> C[SH+]CC(=O)O  4.0 ± 0.4  -0.4 ± 0.4
CSCC(O)=[OH+] >> C[SH+]C=C(O)O  53.4 ± 0.5  13.3 ± 0.4
CSCC(O)=[OH+] >> CSCC(=O)[OH2+]  54.9 ± 0.4  23.1 ± 0.4
CSCC(O)=[OH+] >> CSCC#[O+].O  57.0 ± 0.4  19.2 ± 0.4
CSCC(O)=[OH+] >> O.OC12C[S+]1C2  82.7 ± 0.4  22.0 ± 0.4